Computed reactions, easiest found (electronic energies, gas phase; products apart; closed-shell steps only; ±3 kJ/mol)

Reactions of NCc1ccnc(O)c1

| product | reaction energy (kJ/mol) | barrier (kJ/mol) |
|---|---|---|
| NCc1cc[nH]c(=O)c1 | 0 | 157 |
| NCC1=CC=NC(=O)C1 | +95 | 309 |
| C=N.Oc1ccccn1 | +98 | 453 |

* * *

Reactions of Oc1cc(CF)ccn1

| product | reaction energy (kJ/mol) | barrier (kJ/mol) |
|---|---|---|
| O=c1cc(CF)cc[nH]1 | +2 | 158 |
| O=C1CC(CF)=CC=N1 | +98 | 310 |
| OC1=C/C(=C\F)C=CN1 | +108 | 450 |

* * *

Reactions of Oc1cc(C(F)F)ccn1

| product | reaction energy (kJ/mol) | barrier (kJ/mol) |
|---|---|---|
| O=c1cc(C(F)F)cc[nH]1 | 0 | 160 |
| O=C1C=C(C(F)F)CC=N1 | +93 | 433 |
| OC1=NC=C=C(C(F)F)C1 | +294 | 474 |

* * *

Reactions of CC(=O)Nc1ccnc(O)c1

| product | reaction energy (kJ/mol) | barrier (kJ/mol) |
|---|---|---|
| CC(=O)/N=C1\C=C(O)N=CC1 | +144 | 336 |
| CC(=O)/N=C1\C=CN=C(O)C1 | +120 | 348 |
| C.O=C=Nc1ccnc(O)c1 | +74 | 374 |

* * *

Reactions of CCc1ccnc(O)c1

| product | reaction energy (kJ/mol) | barrier (kJ/mol) |
|---|---|---|
| CCc1cc[nH]c(=O)c1 | +1 | 157 |
| CCC1=CC=NC(=O)C1 | +96 | 309 |

* * *

Reactions of Cc1ccc(-c2ccnc(O)c2)cc1

| product | reaction energy (kJ/mol) | barrier (kJ/mol) |
|---|---|---|
| Cc1ccc(-c2cc[nH]c(=O)c2)cc1 | +3 | 158 |

* * *

Reactions of C=Cc1ccnc(O)c1

| product | reaction energy (kJ/mol) | barrier (kJ/mol) |
|---|---|---|
| C=Cc1cc[nH]c(=O)c1 | 0 | 160 |
| C=CC1=CC=NC(=O)C1 | +90 | 304 |
| C[C@@H]1C2=CC=NC(=O)[C@@H]21 | +237 | 438 |

* * *

Reactions of C[Si](C)(C)c1ccnc(O)c1

| product | reaction energy (kJ/mol) | barrier (kJ/mol) |
|---|---|---|
| C[Si](C)(C)c1cc[nH]c(=O)c1 | +2 | 159 |

* * *

Reactions of O=C(O)Cc1ccnc(O)c1

| product | reaction energy (kJ/mol) | barrier (kJ/mol) |
|---|---|---|
| O=C(O)Cc1cc[nH]c(=O)c1 | +1 | 158 |
| O=C(O)CC1=CC=NC(=O)C1 | +95 | 309 |
| O.O=C=Cc1ccnc(O)c1 | +138 | 329 |
| Cc1ccnc(O)c1.O=C=O | -30 | 336 |
| O=C1CC2=CC=N[C@@H](O)[C@@H]2O1 | +148 | 418 |
| OC1=CC2=C[C@@H](O)O[C@H]2C=N1 | +219 | 426 |
| O=C(O)CC1=CC(=O)N=CC1 | +92 | 436 |

* * *

Reactions of C=C(C)c1ccnc(O)c1

| product | reaction energy (kJ/mol) | barrier (kJ/mol) |
|---|---|---|
| C=C(C)c1cc[nH]c(=O)c1 | 0 | 158 |
| CC1(C)C2=CC=NC(=O)C21 | +234 | 430 |

* * *

Reactions of O=[N+]([O-])c1ccnc(O)c1

| product | reaction energy (kJ/mol) | barrier (kJ/mol) |
|---|---|---|
| O=NOc1ccnc(O)c1 | -6 | 257 |

* * *

Reactions of CC(=O)Oc1ccnc(O)c1

| product | reaction energy (kJ/mol) | barrier (kJ/mol) |
|---|---|---|
| CC(=O)Oc1cc[nH]c(=O)c1 | +1 | 158 |
| CC(=O)OC1=CC=NC(=O)C1 | +95 | 310 |
| CC(=O)OC1=C=CN=C(O)C1 | +292 | 459 |